Isomers, calculated energies in kcal/mol (electronic energies, gas phase; best shapes found; from a machine-learned potential, ±0.8 kcal/mol)

N#CCC(=O)Cc1ccco1 < C#CCC(=O)CC(=O)CC#N < C#CCC(=O)C/C(O)=C\C#N < C#CCC(=O)/C=C(/O)CC#N < N#CCC1(O)C=C=CC(=O)C1
0.0, 30.8, 33.1, 36.4, 46.4